Calculated relative energies of isomers, kcal/mol (gas phase, electronic energies; best shapes found; machine-learned potential)

| isomer | energy |
|---|---|
| C[C@H]1C=C[C@@H](F)OC1=O | 0.0 |
| CC(C=O)/C=C\C(=O)F | 5.6 ± 0.6 |
| CC1=C(O)OC(F)C=C1 | 11.0 ± 0.6 |
| CC(=C=O)/C=C\C(O)F | 27.3 ± 0.6 |

| isomer | energy |
|---|---|
| Cc1csc(=O)[nH]1 | 0.0 |
| Cc1csc(O)n1 | 8.2 ± 0.5 |
| C/C(=C/S)N=C=O | 20.0 ± 0.5 |
| CC(C=S)N=C=O | 25.0 ± 0.5 |
| C=C=CSC(N)=O | 38.5 ± 0.5 |
| C/C(C=S)=N/C=O | 41.4 ± 0.5 |

| isomer | energy |
|---|---|
| C/C(F)=N\C(=C=O)N=O | 0.0 |
| C/C(=N\F)C1=NOC1=O | 24.5 ± 0.6 |
| C/C(=N\F)C(=C=O)N=O | 37.5 ± 0.6 |
| CC1=C(N=O)C(=O)N1F | 54.3 ± 2.1 |
| CC12ON=C1C(=O)N2F | 77.8 ± 0.6 |
| C[C@]12C(=O)[C@]1(N=O)N2F | 91.3 ± 0.6 |

| isomer | energy |
|---|---|
| C=C[SiH2]N/N=C(/N)F | 0.0 |
| C=C[SiH2]/N=N\C(N)F | 22.6 ± 0.6 |
| CC1[SiH2]N1/N=C(/N)F | 24.5 ± 0.6 |
| CC1[SiH2]N1NC(=N)F | 28.1 ± 0.6 |

| isomer | energy |
|---|---|
| NCCOP(=O)(O)O | 0.0 |
| OP1(O)(O)NCCO1 | 7.3 ± 0.6 |
| NCC[OH+]P(=O)([O-])O | 29.5 ± 0.6 |
| NCCOP(=O)([O-])[OH2+] | 32.1 ± 0.6 |

| isomer | energy |
|---|---|
| CCCC(=N)CF | 0.0 |
| CC/C=C(/N)CF | 3.9 ± 0.5 |
| CC/[C-]=C(/[NH3+])CF | 70.4 ± 0.5 |